Calculated relative energies of isomers, kcal/mol (gas phase, no zero-point energy; best shapes found; from a machine-learned potential, ±0.4 kcal/mol)

C=CO[C@@H](C)[C@@H](C)C(C)=O  0.0
C=C1OCCO[C@@H](C)[C@H]1C  7.7
C=CO[C@@H](C)[C@@H](C)C(=C)O  11.9
C=COC(=C)[C@H](C)[C@H](C)O  14.3
C=COCCO/C(C)=C/C  22.2
C=C=C(C)C(C)OCCO  28.5

---

O=CCCCCCl  0.0
O/C=C/CCCCl  8.1
O[C@@H]1CC[C@H]1CCl  10.7